[3+2] cycloaddition, calculated barrier and reaction energy (gas phase, electronic energies; relative to separate molecules)

barrier, reaction energy in kcal/mol
C=CCC1=CC1.C=[O+][O-] | C=CC[C@]12COO[C@H]1C2 | -2.4 ± 0.4 | -88.2 ± 0.4
C#[N+][O-].O=CC1=CC1 | C1=NOC(C2=CC2)O1 | 14.3 ± 0.6 | -33.4 ± 0.6
C1=C(c2ccco2)C1.C=[N+](C)[O-] | CN1C[C@]2(c3ccco3)C[C@@H]2O1 | 7.2 ± 0.8 | -51.0 ± 0.8
C=[N+]=[N-].CS(=O)C1=CC1 | CS(=O)C12CC1CN=N2 | 5.0 ± 0.6 | -65.4 ± 0.6
CC(=O)C1=CC1.O=[O+][O-] | CC(=O)[C@]12C[C@H]1OOO2 | -0.9 ± 0.4 | -78.3 ± 0.4
C#[N+][O-].C1=CC1 | C1=NO[C@H]2C[C@@H]12 | 8.8 ± 0.4 | -71.3 ± 0.4